Computed activation energies (gas phase, no zero-point energy; closed-shell steps only)

reactant: CO[C@@H]1S[C@H](C)CC1=O
product: C=O.CC1CC(O)=CS1
barrier: 239 ± 3 kJ/mol

reactant: CO[C@@H]1S[C@H](C)CC1=O
product: C=CCC(=O)C(S)OC
barrier: 284 ± 3 kJ/mol

reactant: CO[C@@H]1S[C@H](C)CC1=O
product: CCCC(=O)C(=S)OC
barrier: 295 ± 9 kJ/mol

reactant: CO[C@@H]1S[C@H](C)CC1=O
product: C=CSC(OC)C(=C)O
barrier: 299 ± 3 kJ/mol

reactant: CO[C@@H]1S[C@H](C)CC1=O
product: CO[C@@H]1S[C@H](C)C=C1O
barrier: 306 ± 3 kJ/mol


reactant: S=C1CCNC(=S)O1
product: S=C1CCN=C(S)O1
barrier: 154 ± 2 kJ/mol

reactant: S=C1CCNC(=S)O1
product: O=C(S)CCN=C=S
barrier: 200 ± 3 kJ/mol

reactant: S=C1CCNC(=S)O1
product: O=C1CCNC(=S)S1
barrier: 206 ± 2 kJ/mol

reactant: S=C1CCNC(=S)O1
product: O=C(S)NCC=C=S
barrier: 241 ± 2 kJ/mol

reactant: S=C1CCNC(=S)O1
product: S=C1NCC=C(S)O1
barrier: 248 ± 2 kJ/mol

reactant: S=C1CCNC(=S)O1
product: C=NC(=S)OC(=C)S
barrier: 265 ± 2 kJ/mol

reactant: S=C1CCNC(=S)O1
product: C=CC(=S)OC(=N)S
barrier: 311 ± 2 kJ/mol

reactant: S=C1CCNC(=S)O1
product: C=NC(=S)OC(C)=S
barrier: 475 ± 2 kJ/mol


reactant: C=C(C)C(=C)NS
product: CC1=C(NS)CC1
barrier: 182 ± 2 kJ/mol

reactant: C=C(C)C(=C)NS
product: C=C(C)/C(C)=N\S
barrier: 249 ± 2 kJ/mol

reactant: C=C(C)C(=C)NS
product: CC1(C)C/C1=N\S
barrier: 262 ± 9 kJ/mol